Calculated start, saddle point and product (electronic energies, gas phase; machine-learned potential, ±0.6 kcal/mol)

C=CC1C[O+]1[B-](F)(F)F → C=CC(F)COB(F)F

Start (Å)
C -0.71 0.60 1.21
O -0.84 -0.54 0.32
C 0.29 0.39 0.16
C 1.60 -0.19 0.44
C 2.65 0.03 -0.35
H -0.49 0.31 2.22
H -1.49 1.34 1.06
H 0.19 0.98 -0.75
H 1.69 -0.80 1.33
H 3.62 -0.38 -0.12
H 2.56 0.63 -1.25
B -2.09 -0.57 -0.85
F -2.41 -1.87 -0.86
F -1.48 -0.10 -1.96
F -3.01 0.26 -0.32

Saddle point (Å), 26.5 kcal/mol above the start
C -0.73 0.58 1.19
O -1.12 -0.72 0.84
C 0.35 0.71 0.18
C 1.48 -0.14 0.23
C 2.45 0.01 -0.69
H -0.34 0.59 2.21
H -1.52 1.32 1.06
H 0.30 1.43 -0.61
H 1.54 -0.88 1.02
H 3.37 -0.56 -0.65
H 2.33 0.71 -1.50
B -1.89 -0.76 -0.47
F -2.10 -2.06 -0.77
F -1.02 -0.13 -1.42
F -3.03 -0.01 -0.35

Product (Å), -8.9 kcal/mol from the start
C -0.74 0.53 0.72
O -1.17 -0.82 0.82
C 0.24 0.67 -0.42
C 1.43 -0.22 -0.31
C 2.67 0.25 -0.31
H -0.24 0.79 1.65
H -1.59 1.19 0.56
H 0.55 1.71 -0.50
H 1.23 -1.28 -0.21
H 3.53 -0.40 -0.20
H 2.87 1.31 -0.41
B -2.35 -1.20 0.31
F -2.68 -2.47 0.34
F -0.46 0.36 -1.59
F -3.23 -0.34 -0.18

Changing bonds at start, saddle and product (Å; atoms numbered as listed): O2–C3 1.47, 2.15, 2.40; B12–F14 1.35, 1.43, 3.11; C3–F14 2.80, 2.27, 1.40